Easiest reactions found, calculated (gas phase, no zero-point energy; reactants and products apart; from a machine-learned potential)

Start: CC(=O)OCF.CS
  CSC(C)(O)OCF   barrier 175 ± 2 kJ/mol, reaction energy 8 ± 2 kJ/mol  (addition)
  CSC(C)=O.OCF   barrier 191 ± 2 kJ/mol, reaction energy 16 ± 2 kJ/mol
  CSCOC(C)=O.F   barrier 260 ± 3 kJ/mol, reaction energy -31 ± 2 kJ/mol
  CC(=O)CS.OCF   barrier 319 ± 2 kJ/mol, reaction energy 49 ± 2 kJ/mol
  CC(O)(CS)OCF   barrier 348 ± 2 kJ/mol, reaction energy -12 ± 2 kJ/mol  (addition)
  CC=O.CSOCF   barrier 393 ± 9 kJ/mol, reaction energy 134 ± 2 kJ/mol